Calculated reactions, lowest barriers found (gas phase, no zero-point energy; products apart, ions in contact)

# C[C@]12C[C@@]1(F)/C(=N\Br)BN2
1. C[C@]12C[C@@]1(F)C(Br)=NBN2; barrier 221 ± 3 kJ/mol; ΔE -146 ± 3 kJ/mol
2. C=C1CC(F)=C(NBr)BN1; barrier 294 ± 3 kJ/mol; ΔE -54 ± 3 kJ/mol
3. CC12C=C1/C(=N\Br)BN2.F; barrier 351 ± 3 kJ/mol; ΔE 191 ± 3 kJ/mol  (loss of hydrogen fluoride)
4. C[C@]12C[C@@]1(F)C(=N)B=[NH+]2.[Br-]; barrier 364 ± 3 kJ/mol; ΔE 234 ± 9 kJ/mol  (loss of bromide)
5. CC1=NB/C(=N/Br)C1(C)F; barrier 375 ± 3 kJ/mol; ΔE 18 ± 3 kJ/mol
6. CC1=CC1(F)/C(BN)=N\Br; barrier 387 ± 3 kJ/mol; ΔE 91 ± 3 kJ/mol